CN=C=N with 13 partners: lowest calculated barriers found (gas phase, no zero-point energy; reactants and products apart; ±0.02 eV)

- furan → CN(C#N)C1CC=CO1 (barrier 1.57 eV, reaction energy -0.45 eV)
- methylamine → C/N=C(\[NH-])[NH2+]C (barrier 0.70 eV, reaction energy 0.20 eV)
- ethanol → CCOC(=N)NC (barrier 1.42 eV, reaction energy -1.17 eV)
- water → C/N=C(/N)O (barrier 1.65 eV, reaction energy -0.90 eV)
- diazomethane → CN1N=NCC1=N (barrier 0.87 eV, reaction energy -1.29 eV)
- hydrogen cyanide → CN(C#N)C=N (barrier 1.24 eV, reaction energy -0.77 eV)
- phosphoric acid → CNC#N.O=P(O)(O)O (barrier 0.15 eV, reaction energy -0.16 eV)
- hydroxylamine → CNC#N.NO (barrier 1.43 eV, reaction energy -0.16 eV)
- 1,3-butadiene → C=CC(C)N(C)C#N (barrier 1.35 eV, reaction energy -0.98 eV)
- phosphine → C/N=C(/N)P (barrier 1.91 eV, reaction energy -0.91 eV)
- 2-methoxybutadiene → C=C(OC)C(C)N(C)C#N (barrier 1.54 eV, reaction energy -1.00 eV)
- ammonia → CN=C(N)N (barrier 1.41 eV, reaction energy -1.00 eV)
- formaldehyde oxide → C/N=C1/NCOO1 (barrier -0.16 eV, reaction energy -2.66 eV)